Calculated reactions, lowest barriers found (gas phase, no zero-point energy; products apart; closed-shell steps only; from a machine-learned potential)

{
 "reactant": "COCc1ccc(C(F)F)cc1",
 "reactions_kj_mol": [
  {
   "product": "C.O=Cc1ccc(C(F)F)cc1",
   "reaction_energy": -17,
   "barrier": 369,
   "error": 9,
   "type": "loss of methane"
  },
  {
   "product": "FC(F)C1=CC2COCC2=CC1",
   "reaction_energy": 64,
   "barrier": 388,
   "error": 4
  }
 ]
}

---

{
 "reactant": "NC(Cl)OC#CO",
 "reactions_kj_mol": [
  {
   "product": "N=CCl.O=C=CO",
   "reaction_energy": -59,
   "barrier": 93,
   "error": 2
  },
  {
   "product": "Cl.N=COC#CO",
   "reaction_energy": 46,
   "barrier": 103,
   "error": 2,
   "type": "loss of hydrogen chloride"
  },
  {
   "product": "N=CCl.OC#CO",
   "reaction_energy": 63,
   "barrier": 157,
   "error": 2
  }
 ]
}

---

{
 "reactant": "CC1=NC(C)C=C1N",
 "reactions_kj_mol": [
  {
   "product": "CC1=NC(C)=C(N)C1",
   "reaction_energy": 7,
   "barrier": 138,
   "error": 2,
   "type": "[1,5] hydrogen shift"
  },
  {
   "product": "Cc1cc(N)c(C)[nH]1",
   "reaction_energy": -28,
   "barrier": 154,
   "error": 2,
   "type": "[1,5] hydrogen shift"
  },
  {
   "product": "CC1=C(N)C(C)C=N1",
   "reaction_energy": 25,
   "barrier": 211,
   "error": 2,
   "type": "[1,5] shift of a group"
  },
  {
   "product": "Cc1c(N)ccn1C",
   "reaction_energy": 1,
   "barrier": 233,
   "error": 2,
   "type": "[1,5] shift of a group"
  },
  {
   "product": "C=C1NC(C)C=C1N",
   "reaction_energy": 31,
   "barrier": 302,
   "error": 2,
   "type": "[1,3] hydrogen shift"
  },
  {
   "product": "CC1=NC(C)CC1=N",
   "reaction_energy": -3,
   "barrier": 317,
   "error": 2,
   "type": "[1,3] hydrogen shift"
  }
 ]
}